Calculated reaction energies (gas phase, no zero-point energy; reactants and products apart; closed-shell steps only; ±3 kJ/mol)

reactant: FC1=C(Cl)CO1.S=C1CCO1
product: F[C@]1(SC2=CCO2)OC[C@@H]1Cl
reaction energy: -58 kJ/mol

reactant: FC1=C(Cl)CO1.S=C1CCO1
product: F[C@]12OCCC(=S)[C@@]1(Cl)CO2
reaction energy: -220 kJ/mol

reactant: FC1=C(Cl)CO1.S=C1CCO1
product: F[C@]1(S[C@@H]2CCO2)OC=C1Cl
reaction energy: -25 kJ/mol

reactant: FC1=C(Cl)CO1.S=C1CCO1
product: F[C@H]1OC[C@]1(Cl)SC1=CCO1
reaction energy: -54 kJ/mol

---

reactant: CN1C[C@H](F)O[C@@]1(F)Cl
product: CN1CC(Cl)OC1(F)F
reaction energy: -20 kJ/mol

reactant: CN1C[C@H](F)O[C@@]1(F)Cl
product: CN1C=COC1(F)Cl.F
reaction energy: 81 kJ/mol

reactant: CN1C[C@H](F)O[C@@]1(F)Cl
product: CCl.FC1=NCC(F)O1
reaction energy: 53 kJ/mol

reactant: CN1C[C@H](F)O[C@@]1(F)Cl
product: CF.FC1CN=C(Cl)O1
reaction energy: 82 kJ/mol

---

reactant: C/C(Cl)=C1/COCN1
product: C=N/C(CO)=C(\C)Cl
reaction energy: 36 kJ/mol

reactant: C/C(Cl)=C1/COCN1
product: C=C=C1COCN1.Cl
reaction energy: 152 kJ/mol

reactant: C/C(Cl)=C1/COCN1
product: C[C@]1(Cl)[C@@H]2COCN21
reaction energy: 51 kJ/mol

reactant: C/C(Cl)=C1/COCN1
product: C=C(NC=O)C(C)Cl
reaction energy: -77 kJ/mol

---

reactant: C/C(=C/O)C(N)(F)C(C)C
product: C/C(C=O)=C(\N)C(C)C.F
reaction energy: 19 kJ/mol

reactant: C/C(=C/O)C(N)(F)C(C)C
product: C/C(C=O)=C(/N)C(C)C.F
reaction energy: 5 kJ/mol

reactant: C/C(=C/O)C(N)(F)C(C)C
product: C/C(C=O)=C(\N)F.CCC
reaction energy: 64 kJ/mol

reactant: C/C(=C/O)C(N)(F)C(C)C
product: C/C(=C/O)C([NH3+])(F)[C-](C)C
reaction energy: 369 kJ/mol

reactant: C/C(=C/O)C(N)(F)C(C)C
product: C/C(=C/O)C(=N)F.CCC
reaction energy: 39 kJ/mol

reactant: C/C(=C/O)C(N)(F)C(C)C
product: CC1=CC[C@H](C)[C@@]1(N)F.O
reaction energy: 4 kJ/mol

---

reactant: C=C(F)Cl.C=C1CPCO1
product: CC(F)(Cl)CC1=CPCO1
reaction energy: -147 kJ/mol

reactant: C=C(F)Cl.C=C1CPCO1
product: FC(Cl)CCC1=CPCO1
reaction energy: -135 kJ/mol

---

reactant: FC(F)(F)OC1=NOCC1
product: O=NC1(OC(F)(F)F)CC1
reaction energy: 121 kJ/mol

reactant: FC(F)(F)OC1=NOCC1
product: FC(F)(F)OC1=CC[OH+][N-]1
reaction energy: 244 kJ/mol

reactant: FC(F)(F)OC1=NOCC1
product: O=C1CCON1C(F)(F)F
reaction energy: -24 kJ/mol

reactant: FC(F)(F)OC1=NOCC1
product: FC1=NOCC1.O=C(F)F
reaction energy: 44 kJ/mol

reactant: FC(F)(F)OC1=NOCC1
product: C/C=C(\N=O)OC(F)(F)F
reaction energy: 93 kJ/mol

reactant: FC(F)(F)OC1=NOCC1
product: C=CC(N=O)OC(F)(F)F
reaction energy: 109 kJ/mol

---

reactant: CC(C)=C1COCOC1=O
product: C=C(C)C1=C(O)OCOC1
reaction energy: 70 kJ/mol

reactant: CC(C)=C1COCOC1=O
product: CC1(C)OC2=C1COCO2
reaction energy: 167 kJ/mol

reactant: CC(C)=C1COCOC1=O
product: C=C(C(=O)OC=O)C(C)C
reaction energy: -23 kJ/mol

reactant: CC(C)=C1COCOC1=O
product: CC(C)=C(C=O)COC=O
reaction energy: 9 kJ/mol

reactant: CC(C)=C1COCOC1=O
product: CC1COC2=C1COCO2
reaction energy: 67 kJ/mol

reactant: CC(C)=C1COCOC1=O
product: C=C(C)[C@]12COCO[C@H]1O2
reaction energy: 142 kJ/mol

---

reactant: NC1=NOCC1
product: N=C1CCON1
reaction energy: 39 kJ/mol

reactant: NC1=NOCC1
product: NC1(N=O)CC1
reaction energy: 131 kJ/mol

reactant: NC1=NOCC1
product: NC1=CC[OH+][N-]1
reaction energy: 250 kJ/mol

reactant: NC1=NOCC1
product: C/C=C(/N)N=O
reaction energy: 92 kJ/mol

reactant: NC1=NOCC1
product: C=CC(N)N=O
reaction energy: 138 kJ/mol

reactant: NC1=NOCC1
product: N[C@H]1[C@H]2CON12
reaction energy: 202 kJ/mol

reactant: NC1=NOCC1
product: CCON=C=N
reaction energy: 116 kJ/mol